Loss of ethylene, calculated (gas phase, no zero-point energy; reactants and products apart; closed-shell steps only)

(barrier, reaction energy; kcal/mol)
CCC(C)(N=O)/C(P)=N/C | C/N=C(P)/C(C)=N\O.C=C | 42.8 ± 0.7 | 11.4 ± 0.7
C=C=C1SC(C)CP1CC | C=C.C=CC1=PCC(C)S1 | 44.8 ± 0.7 | 11.1 ± 0.7
C=CNCS.C[BH-](Br)C(=[NH2+])F | C=C.CB(Br)C(=N)F.NCS | 47.3 ± 0.8 | 8.6 ± 0.8
C=C(ON)C(=C)OCC | C=C.C=C(ON)C(C)=O | 48.1 ± 0.6 | 8.1 ± 0.6
C=CC(CC)C(=O)OC=O | C/C=C/C(=O)OC=O.C=C | 55.6 ± 0.4 | 23.1 ± 0.4
C=C(O)C(O)(P)CC | C/C(O)=C(/O)P.C=C | 56.1 ± 0.6 | 22.5 ± 0.6
C=C(C)C(N)CC | C=C.CC(C)=CN | 60.4 ± 0.5 | 23.1 ± 0.5
C=C(ON)C(=C)OCC | C=C.C=C(O)C(=C)ON | 69.8 ± 0.6 | 18.8 ± 0.6
C=CC(C)(C)COCC | C=C.C=CC(C)(C)CO | 71.9 ± 0.4 | 19.3 ± 0.4
CCOCSC | C=C.CSCO | 72.2 ± 0.4 | 16.6 ± 0.4
C=CC(N)CC(N)N | C=C.N=CCC(N)N | 80.5 ± 2.1 | 21.1 ± 0.6
CCC(C)ON(C#N)CC | C=C.CCC(C)ONC#N | 81.0 ± 0.7 | 25.9 ± 0.7